Computed reactions, easiest found (electronic energies, gas phase; reactants and products apart; closed-shell steps only)

BrC1C=CS1.S=C=CC(=S)Br
1. S=C1C=C(Br)S[C@@H]2[C@H]1S[C@H]2Br; Ea = 0.62 ± 0.03 eV, ΔE -2.10 ± 0.03 eV  ([4+2] cycloaddition)
2. S=C=C=C(Br)S[C@H]1C[C@H](Br)S1; Ea = 1.22 ± 0.03 eV, ΔE -0.68 ± 0.03 eV  (addition)
3. S=C(Br)C#CS[C@H]1CS[C@H]1Br; Ea = 1.36 ± 0.03 eV, ΔE -0.47 ± 0.03 eV  (addition)
4. S=C[C@H](C(=S)Br)[C@H]1C=C(Br)S1; Ea = 1.91 ± 0.03 eV, ΔE -0.91 ± 0.03 eV  (addition)

C[C@H](O)[C@@](S)(CP)CBr
1. C[C@H](O)C[C@](S)(Br)CP; Ea = 2.75 ± 0.03 eV, ΔE 0.04 ± 0.03 eV
2. CC(O)/C(=C/P)CBr.S; Ea = 2.84 ± 0.03 eV, ΔE 0.81 ± 0.03 eV  (loss of hydrogen sulfide)
3. CC(O)/C(=C\Br)CP.S; Ea = 3.04 ± 0.09 eV, ΔE 0.91 ± 0.03 eV  (loss of hydrogen sulfide)
4. C/C(O)=C(\CP)CBr.S; Ea = 3.08 ± 0.09 eV, ΔE 0.60 ± 0.03 eV  (loss of hydrogen sulfide)
5. C=CC(S)(CP)CBr.O; Ea = 3.25 ± 0.03 eV, ΔE 0.66 ± 0.03 eV  (loss of water)
6. C[C@H](OP)[C@](C)(S)CBr; Ea = 3.93 ± 0.03 eV, ΔE -0.25 ± 0.03 eV
7. CC=O.PCC(S)CBr; Ea = 3.93 ± 0.03 eV, ΔE 0.63 ± 0.03 eV  (loss of acetaldehyde)

C#CCCCN.C/C=C\C#CO
1. C=C(CCCN)C(=C=O)/C=C\C; Ea = 0.65 ± 0.04 eV, ΔE -2.97 ± 0.04 eV  (addition)

CSC(C)(O)/N=C/O
1. CSC(C)(O)NC=O; Ea = 1.68 ± 0.02 eV, ΔE -0.48 ± 0.02 eV  ([1,3] hydrogen shift)
2. CC(=O)/N=C/O.CS; Ea = 1.80 ± 0.02 eV, ΔE 0.24 ± 0.02 eV  (loss of methanethiol)
3. C/C(O)=N/CO.C=S; Ea = 1.99 ± 0.03 eV, ΔE 1.18 ± 0.03 eV
4. C=C(/N=C/O)SC.O; Ea = 2.57 ± 0.02 eV, ΔE 0.73 ± 0.02 eV  (loss of water)
5. C.CSC(=O)/N=C/O; Ea = 3.74 ± 0.02 eV, ΔE -0.09 ± 0.02 eV  (loss of methane)

O[C@]12CC(=S)C(=S)[C@H](O1)S2
1. O=C(O)CC(=S)C(=S)C=S; Ea = 0.87 ± 0.03 eV, ΔE -0.55 ± 0.03 eV
2. O=CC(=S)C(=S)CC(O)=S; Ea = 1.16 ± 0.09 eV, ΔE -0.08 ± 0.03 eV
3. O=C1CC(=S)C(=S)C(O)S1; Ea = 2.12 ± 0.03 eV, ΔE -0.68 ± 0.03 eV

CN1C(=S)N(N)C1O
1. C[N+](=C\O)/C([S-])=N/N; Ea = 1.06 ± 0.02 eV, ΔE 0.48 ± 0.02 eV  (ring opening)
2. CN(C=O)/C([S-])=N/[NH3+]; Ea = 1.10 ± 0.02 eV, ΔE -0.39 ± 0.02 eV
3. C/N=C([S-])/[N+](N)=C/O; Ea = 1.12 ± 0.03 eV, ΔE 0.34 ± 0.02 eV  (ring opening)
4. CN(C=O)/C(S)=N/N; Ea = 1.45 ± 0.02 eV, ΔE -0.42 ± 0.02 eV
5. CNC(=S)N(N)C=O; Ea = 1.60 ± 0.03 eV, ΔE -1.07 ± 0.02 eV

N#CN1CSC1.NC1CPSC1
1. NC1CSP(N[C]N2CSC2)C1; Ea = 1.96 ± 0.09 eV, ΔE -0.20 ± 0.04 eV  (addition)

C=C/C(O)=C/SC
1. CSC1CC=C1O; Ea = 1.77 ± 0.02 eV, ΔE 0.47 ± 0.02 eV  (ring closure (ring of 4))
2. C/C=C([O-])/C=[S+]\C; Ea = 2.19 ± 0.02 eV, ΔE 1.11 ± 0.09 eV  ([1,4] hydrogen shift)
3. C/C=C([O-])/C=[S+]/C; Ea = 2.23 ± 0.02 eV, ΔE 1.14 ± 0.09 eV  ([1,4] hydrogen shift)
4. C=CC(=O)CSC; Ea = 2.62 ± 0.02 eV, ΔE -0.29 ± 0.02 eV
5. C.C=CC(=O)C=S; Ea = 2.68 ± 0.02 eV, ΔE 0.64 ± 0.02 eV  (loss of methane)

C/C=C(\C)NC=O
1. C/C=C(\C)OC=N; Ea = 2.88 ± 0.02 eV, ΔE 0.75 ± 0.02 eV  ([1,3] shift of a group)
2. CC/C(C)=N/C=O; Ea = 2.99 ± 0.02 eV, ΔE 0.16 ± 0.02 eV  ([1,3] hydrogen shift)
3. CC#CC.N=CO; Ea = 3.13 ± 0.02 eV, ΔE 1.74 ± 0.02 eV
4. C=C1N[C@H](O)[C@@H]1C; Ea = 3.26 ± 0.02 eV, ΔE 1.00 ± 0.02 eV
5. C=C1NCOC1C; Ea = 4.04 ± 0.02 eV, ΔE 0.72 ± 0.02 eV

C=C(C)C(Cl)(C#CC)C(=C)N
1. C=C(C)C(=C=C(C)Cl)C(=C)N; Ea = 1.86 ± 0.03 eV, ΔE -0.24 ± 0.03 eV  ([1,3] shift of a group)
2. C=C(C)C(Cl)(C#CC)C(C)=N; Ea = 2.85 ± 0.03 eV, ΔE -0.14 ± 0.03 eV  ([1,3] hydrogen shift)
3. C=C(C)C(Cl)=C=CC.C=C=N; Ea = 2.93 ± 0.03 eV, ΔE 1.12 ± 0.03 eV
4. C=C(N)C(Cl)=C=CC.C=C=C; Ea = 3.07 ± 0.03 eV, ΔE 1.55 ± 0.03 eV
5. C=C1NC[C@H](C)[C@@]1(Cl)C#CC; Ea = 3.28 ± 0.09 eV, ΔE -0.57 ± 0.03 eV

CC1CN=NS1.CONC1=CC1
1. CONC1(N2N=CC(C)S2)CC1; Ea = 0.98 ± 0.04 eV, ΔE -1.85 ± 0.04 eV  (addition)
2. CON[C@H]1C[C@@H]1N1N=C[C@@H](C)S1; Ea = 1.19 ± 0.04 eV, ΔE -1.65 ± 0.04 eV  (addition)
3. CONC1=C[C@H]1N1C[C@@H](C)SN1; Ea = 1.38 ± 0.04 eV, ΔE -0.17 ± 0.04 eV  (addition)

CCC(N)(S)C(=O)C(Br)=C=S
1. CCC1([NH3+])SC([S-])=C(Br)C1=O; Ea = 1.11 ± 0.03 eV, ΔE -0.59 ± 0.03 eV
2. C/C=C(\N)S.O=C=C(Br)C=S; Ea = 2.16 ± 0.09 eV, ΔE 1.02 ± 0.03 eV
3. CCC(=N)S.O=C=C(Br)C=S; Ea = 2.53 ± 0.09 eV, ΔE 0.79 ± 0.03 eV
4. C=C.N/C(S)=C(/O)C(Br)=C=S; Ea = 2.70 ± 0.04 eV, ΔE 1.62 ± 0.03 eV  (loss of ethylene)